Isomers by computed energy, kcal/mol (electronic energies, gas phase; best shapes found; from a machine-learned potential)

| isomer | energy |
|---|---|
| NC(CCl)C(=O)NCc1ccncc1 | 0 |
| O=C1NC[C@@H]2C=CN=C[C@H]2N[C@@H]1CCl | 32 ± 1 |
| O[C@@]1(NCc2ccncc2)N[C@H]1CCl | 39 ± 1 |
| N[C@@H](CCl)C1=NC[C@@H]2C=CN=C[C@H]2O1 | 40 ± 1 |

| isomer | energy |
|---|---|
| C=C1SSC1(C)OC | 0 |
| C=C(OC)C(C)=S=S | 2 ± 1 |
| C=C(OC)C(=C)SS | 3 ± 1 |
| COC1=C(SS)CC1 | 8 ± 1 |

| isomer | energy |
|---|---|
| CSCCNC=S | 0 |
| CSC(C=S)CN | 13 ± 1 |
| CS[C@@H]1CN[C@@H]1S | 22 ± 1 |

| isomer | energy |
|---|---|
| CC#CCNC(=O)[C@@H](N)[C@H]1CO1 | 0 |
| C/C=C1\CN1C(=O)[C@@H](N)[C@H]1CO1 | 17 ± 1 |
| CC#CC[NH2+]/C([O-])=C(/N)C1CO1 | 38 ± 1 |
| CC1=C=CN[C@]1(O)[C@@H](N)[C@H]1CO1 | 45 ± 1 |

| isomer | energy |
|---|---|
| O=CCC=C1CC1 | 0 |
| CC(C=O)C1=CC1 | 13 ± 1 |
| O[C@@H]1C[C@@H]1C1=CC1 | 31 ± 1 |

| isomer | energy |
|---|---|
| C[Si](C)(Br)OC1CC1 | 0 |
| C[Si@@H]1CCC[C@@H](Br)O1 | 13 ± 1 |
| CC[SiH](Br)OC1CC1 | 15 ± 1 |
| C=C(C)O[SiH](C)CBr | 28 ± 1 |
| C=CCO[SiH](C)CBr | 38 ± 1 |
| C[SiH](CBr)OC1CC1 | 42 ± 1 |
| CC[CH-]/[O+]=[Si](\C)CBr | 85 ± 2 |